CC(C)=O with 6 partners: lowest computed barriers found (electronic energies, gas phase; relative to separate molecules; machine-learned potential)

| partner | products | barrier (kJ/mol) | reaction energy (kJ/mol) |
|---|---|---|---|
| water | CC(C)(O)O | 158 ± 1 | -35 ± 1 |
| phenol | CC(C)(O)C1C=CC=CC1=O | 101 ± 2 | +23 ± 2 |
| methylenetrimethylphosphorane | CC1(C)CP(C)(C)(C)O1 | 20 ± 3 | -111 ± 3 |
| methanol | COC(C)(C)O | 140 ± 1 | -46 ± 1 |
| formaldehyde oxide | CC1(C)OCOO1 | -25 ± 1 | -221 ± 1 |
| formic acid | CC(C)(O)OC=O | 38 ± 1 | -41 ± 1 |